Calculated barriers (electronic energies, gas phase; relative to separate molecules; closed-shell steps only)

# COC/C=[O+]/[B-](F)(F)F
→ COCC(F)OB(F)F: barrier 1.12 ± 0.03 eV
→ C=C[OH+][B-](F)(F)F.C=O: barrier 2.62 ± 0.03 eV
→ CO/C=C/[OH+][B-](F)(F)F: barrier 3.04 ± 0.03 eV
→ C=C=O.CO.FB(F)F: barrier 3.34 ± 0.03 eV
# C#CCCC(=O)SC.Oc1ccccc1
→ C=C(CCC(=O)SC)Oc1ccccc1: barrier 2.15 ± 0.05 eV
→ C#CCC[C@@]1(SC)O[C@H]2C=C[C@]1(O)C=C2: barrier 2.42 ± 0.05 eV
# COOC(=O)CC(N)=O
→ C=O.NC(=O)CC(=O)O: barrier 1.65 ± 0.03 eV
→ COOC(=O)CC(=N)O: barrier 2.06 ± 0.03 eV
→ C=C(O)OOC.N=C=O: barrier 2.29 ± 0.03 eV
→ COOC(=O)/C=C(\N)O: barrier 2.44 ± 0.03 eV
→ COOC1(O)CC(=O)N1: barrier 2.62 ± 0.03 eV
→ COOC(C)=O.N=C=O: barrier 3.68 ± 0.03 eV
# CSC(=O)CCC(=O)O.[SiH4]
→ CSC(CCC(=O)O)O[SiH3]: barrier 1.76 ± 0.03 eV
→ CSC(=O)CCC(=O)O[SiH3].[H][H]: barrier 2.09 ± 0.03 eV
# CONC1CO1.SCC1BO1
→ CON[C@@H](O)CSC[C@@H]1BO1: barrier 2.32 ± 0.03 eV
# CCO.CSC(=O)CC#N
→ CCOC(O)(CC#N)SC: barrier 1.69 ± 0.03 eV
→ CCOC(=N)CC(=O)SC: barrier 2.25 ± 0.03 eV
→ CCOC.N#CCC(=O)S: barrier 3.09 ± 0.03 eV
→ CSC(=O)CC(=N)CCO: barrier 4.00 ± 0.03 eV
# C=CO.CSC(=O)CN(C)C
→ CSC(CN(C)C)OCC=O: barrier 2.62 ± 0.03 eV
→ CN(C)CC(=O)SCCCO: barrier 4.26 ± 0.04 eV
# CSC(=O)COC(C)=O.O=[O+][O-]
→ CC(=O)OCC(=O)O[O-].C[S+]=O: barrier 0.75 ± 0.04 eV
→ C=[S+]C(=O)COC(C)=O.[O-]OO: barrier 1.06 ± 0.09 eV
→ CSC(=O)COC1(C)OOOO1: barrier 1.49 ± 0.04 eV